Computed reactions and their energies (electronic energies, gas phase; products apart; machine-learned potential, ±0.8 kcal/mol)

product, reaction energy (kcal/mol)

CC1=C(C)N(N)[C@@H](N)[C@H](C)O1
C/C=C/N.CC(=O)/C(C)=N/N	8.8  (retro-[4+2] cycloaddition)
C/C(NN)=C(\C)OC(C)C=N	20.1
C/C(=N\N)[C@@H](C)O[C@@H](C)C=N	7.7
C=CC(N)N(N)/C(C)=C(/C)O	15.4
CC1=C(C)[NH+](N)[C-](N)C(C)O1	54.8  ([1,2] hydrogen shift)
C=CO/C(C)=C(C)\N=C/N.N	5.9  (loss of ammonia)
CCO/C(C)=C(/C)N(N)C=N	17.0

CC(C=O)C(=S)C(=O)F
C[C@@H]1C(=S)C(=O)O[C@@H]1F	-11.4
CC1=COC(=O)C1=S.F	-0.8  (loss of hydrogen fluoride)
C[C@@H]1C(=C=O)SO[C@@H]1F	21.9
CC([C]SF)C=O.[C-]#[O+]	42.1  (loss of carbon monoxide)